Isomers by computed energy, kJ/mol (electronic energies, gas phase; best shapes found)

isomer,energy
N/C(=N\S)C(Cl)SC=O,0
N/C(=N/S)C(Cl)SC=O,9 ± 9
NC1=NSOCSC1Cl,53 ± 9
N[C@]12OCSN1S[C@H]2Cl,87 ± 9
N[C@@]1(N=S)OCS[C@H]1Cl,119 ± 9
SN1N[C@]12OCS[C@H]2Cl,202 ± 9

isomer,energy
CC/C(C)=N/C(=O)SC,0
C=C(CC)/N=C(\O)SC,61 ± 3
CCC1=NC(O)(SC)C1,111 ± 3